Loss of methylamine, calculated (gas phase, no zero-point energy; products apart; closed-shell steps only; from a machine-learned potential)

(barrier, reaction energy; kcal/mol)
CN1CNC(C)(CN)C1 | CC1=NCN(C)C1.CN | 78.6 ± 2.1 | 15.5 ± 0.6
CNC(C)(N)OC(C)C | C=C(N)OC(C)C.CN | 70.8 ± 0.6 | 19.6 ± 0.6
CN[C@@](C)(O)[C@H](C)C=O | C=C(O)C(C)C=O.CN | 67.8 ± 0.6 | 21.0 ± 0.6
C=C1CNC1NC | C=C1C=NC1.CN | 58.2 ± 0.5 | 16.6 ± 0.5
CCOC(C)(O)NC | CCOC(C)=O.CN | 35.4 ± 0.6 | -2.3 ± 0.6
C=C(CC)COCN | C=C(C=O)CC.CN | 67.3 ± 0.6 | 6.2 ± 0.6